[3,3] sigmatropic shift: 6 computed examples (electronic energies, gas phase; closed-shell steps only; machine-learned potential, ±3 kJ/mol)

barrier, reaction energy in kJ/mol
- C#CCC1(C)COCN=C1S → C=C=CN1COCC(C)=C1S: 191, +45
- C=C(C)CC(Br)C(=C)C → C=C(C)CC/C(C)=C/Br: 152, +8
- C=C1CCC(C#CCl)O1 → O=C1CCC=C=C(Cl)C1: 154, -67
- C=COC/C=N/C → C=CN(C)CC=O: 187, -36
- O=[N+]([O-])C1CC=CCC1 → C=CC1CCC=[N+]([O-])O1: 245, +121
- C#C[C@@H]1C=CCC[C@H]1C(=O)O → C#C/C=C\C1CCC=C(O)O1: 263, +125